Isomers by computed energy, kcal/mol (gas phase, no zero-point energy; best shapes found; from a machine-learned potential, ±0.6 kcal/mol)

O=C1C=CC(CCF)O1 < O=C(O)/C=C\C=C\CF < C=C/C=C\C(F)C(=O)O < OC1=CC=CC(CF)O1 ≈ O=C(O)[C@H]1C=C[C@H]1CF < O[C@]12O[C@H]1C=C[C@H]2CF < OC1=C[C@H]2[C@@H](CF)[C@H]2O1 < OC(O)=CC=C=CCF
0, 9, 14, 21, 21, 36, 38, 44

CC/C=C\C=C/C#N < C[C@H]1C[C@@H]1/C=C\C#N < CCC1C=CC=C=N1
0, 9, 46